Calculated reaction energies (electronic energies, gas phase; products apart; machine-learned potential, ±2 kJ/mol)

C[C@H]1[C@H](F)[C@H:2]([NH:1]C)[NH:3]1>>C[C@@H]([C@H](F)/[CH:2]=[N:1]/C)[NH2:3]
broken N1–H4, C2–N3; formed N3–H4
reaction energy -52 kJ/mol

C[C@H]1[C@H](F)[C@H:2]([NH:1]C)[NH:3]1>>C[C@H]1[C@H](F)[CH:2]=[N:3]1.C[NH2:1]
broken N1–C2, N3–H4; formed N1–H4
reaction energy 87 kJ/mol

CN[C@@H]1N[C@@H:1](C)[C@@H:2]1[F:3]>>CNC1N[C:1](C)=[CH:2]1.[FH:3]
broken C1–H4, C2–F3; formed F3–H4
reaction energy 55 kJ/mol

CN[C@H]1[C@@H](F)[C@H:2]([CH3:3])[NH:1]1>>CN[C@@H]([C@@H](F)[CH:2]=[CH2:3])[NH2:1]
broken N1–C2, C3–H4; formed N1–H4
reaction energy -20 kJ/mol